Calculated reaction path (electronic energies, gas phase; machine-learned potential, ±1.5 kJ/mol)

CCC1(OCO)CCO1 → C=O.CCC1(O)CCO1 (loss of formaldehyde)

21
reactant, positions in Å
C -1.463 1.133 -1.709
C -0.995 -0.183 -1.105
C -0.289 0.019 0.216
O 0.852 0.851 0.053
C 2.011 0.220 -0.410
O 2.861 -0.175 0.635
C -0.067 -1.190 1.142
C -0.778 -0.325 2.184
O -1.131 0.649 1.172
H -0.619 1.782 -1.932
H -2.017 0.959 -2.630
H -2.114 1.656 -1.010
H -1.845 -0.841 -0.928
H -0.322 -0.706 -1.790
H 1.782 -0.692 -0.962
H 2.508 0.935 -1.064
H 3.116 0.618 1.112
H 0.964 -1.457 1.344
H -0.640 -2.060 0.833
H -0.125 0.114 2.937
H -1.666 -0.744 2.653

21
transition state, 189 kJ/mol above the reactant
C -1.451 1.294 -1.543
C -1.015 -0.066 -1.018
C -0.220 0.035 0.259
O 0.967 0.808 -0.001
C 2.240 -0.012 -0.606
O 2.941 0.061 0.500
C 0.027 -1.225 1.104
C -0.658 -0.431 2.220
O -0.926 0.668 1.309
H -0.590 1.904 -1.807
H -2.074 1.177 -2.428
H -2.025 1.825 -0.786
H -1.885 -0.689 -0.803
H -0.413 -0.598 -1.758
H 1.827 -0.984 -0.908
H 2.535 0.603 -1.461
H 1.793 0.711 0.796
H 1.072 -1.473 1.268
H -0.524 -2.093 0.755
H -0.012 -0.114 3.036
H -1.584 -0.846 2.611

21
product, 34 kJ/mol relative to the reactant
C -1.793 1.329 -1.351
C -1.226 0.015 -0.836
C -0.242 0.214 0.294
O 0.819 0.973 -0.190
C 3.104 -0.556 -0.895
O 3.593 -0.650 0.202
C 0.095 -1.039 1.123
C -0.794 -0.399 2.191
O -0.851 0.839 1.445
H -1.009 1.946 -1.783
H -2.552 1.151 -2.110
H -2.249 1.884 -0.533
H -2.027 -0.626 -0.463
H -0.715 -0.532 -1.632
H 2.403 -1.311 -1.281
H 3.334 0.284 -1.565
H 1.365 1.214 0.564
H 1.146 -1.090 1.394
H -0.231 -1.988 0.707
H -0.362 -0.251 3.178
H -1.783 -0.848 2.282

Bond lengths, start to saddle to product (Å; atoms in order): O4–C5 1.40, 1.63, 2.84; O6–H17 0.96, 1.35, 2.93; O4–H17 2.51, 1.15, 0.96